Calculated reactions, lowest barriers found (gas phase, electronic energies; reactants and products apart; closed-shell steps only)

{"reactant": "CC/C(Cl)=C1/NO1", "reactions_kj_mol": [{"product": "CCC1(Cl)NC1=O", "barrier": 48, "reaction_energy": -193, "error": 9, "type": "[1,3] shift of a group"}, {"product": "CCC1(Cl)OC1=N", "barrier": 52, "reaction_energy": -182, "error": 9, "type": "[1,3] shift of a group"}, {"product": "CC[C@]1(Cl)[C@@H]2ON21", "barrier": 284, "reaction_energy": 40, "error": 2}, {"product": "CC[C@]1(Cl)[C@H]2ON21", "barrier": 287, "reaction_energy": 46, "error": 2}, {"product": "CC=C=C1NO1.Cl", "barrier": 317, "reaction_energy": 132, "error": 2, "type": "loss of hydrogen chloride"}]}

---

{"reactant": "OCNCCl", "reactions_kj_mol": [{"product": "C=NCO.Cl", "barrier": 118, "reaction_energy": 83, "error": 2, "type": "loss of hydrogen chloride"}, {"product": "C=N.C=O.Cl", "barrier": 139, "reaction_energy": 158, "error": 2}, {"product": "C=O.NCCl", "barrier": 202, "reaction_energy": 71, "error": 2, "type": "loss of formaldehyde"}, {"product": "C=NCCl.O", "barrier": 252, "reaction_energy": 57, "error": 2, "type": "loss of water"}, {"product": "C=NC=O.Cl.[H][H]", "barrier": 364, "reaction_energy": 169, "error": 2}]}

---

{"reactant": "CC1=CCSC(F)=C1", "reactions_kj_mol": [{"product": "C=C/C(C)=C\\C(F)=S", "barrier": 113, "reaction_energy": 40, "error": 2, "type": "ring opening"}, {"product": "CC1=CC(F)SC=C1", "barrier": 210, "reaction_energy": -20, "error": 2, "type": "[1,5] hydrogen shift"}, {"product": "CC1=C[CH-][S+]=C(F)C1", "barrier": 231, "reaction_energy": 134, "error": 2, "type": "hydrogen shift"}, {"product": "CC1=CCSC#C1.F", "barrier": 380, "reaction_energy": 261, "error": 2, "type": "loss of hydrogen fluoride"}]}

---

{"reactant": "C/C(CN)=C(/O)CS", "reactions_kj_mol": [{"product": "C=C(O)C(=C)CN.S", "barrier": 237, "reaction_energy": 82, "error": 2, "type": "loss of hydrogen sulfide"}, {"product": "CC(=C=O)CN.CS", "barrier": 387, "reaction_energy": 81, "error": 2, "type": "loss of methanethiol"}]}

---

{"reactant": "NNC(=O)S.Nc1on(F)osc1N", "reactions_kj_mol": [{"product": "N=C1SON(F)O[C@]1(N)[C@@](O)(S)NN", "barrier": 152, "reaction_energy": 12, "error": 4, "type": "addition"}, {"product": "N=C1ON(F)OS[C@]1(N)[C@@](O)(S)NN", "barrier": 176, "reaction_energy": -4, "error": 4, "type": "addition"}, {"product": "NNC(O)(S)Nc1on(F)osc1N", "barrier": 190, "reaction_energy": 25, "error": 4, "type": "addition"}, {"product": "NNC(O)(S)Nc1son(F)oc1N", "barrier": 230, "reaction_energy": 25, "error": 4, "type": "addition"}]}

---

{"reactant": "CCC(C)(C)OCC(C)(C)N", "reactions_kj_mol": [{"product": "C=C(C)CC.CC(C)(N)CO", "barrier": 274, "reaction_energy": 78, "error": 3}]}

---

{"reactant": "O=C1CC2(C(=S)NO)CCN12", "reactions_kj_mol": [{"product": "O=C1CC2(/C([S-])=N/O)CC[NH+]12", "barrier": 95, "reaction_energy": 80, "error": 3, "type": "[1,4] hydrogen shift"}, {"product": "O=C1CC2(/C(S)=N\\O)CCN12", "barrier": 167, "reaction_energy": 30, "error": 3, "type": "[1,3] hydrogen shift"}, {"product": "C=C=O.ONC(=S)C1=NCC1", "barrier": 252, "reaction_energy": 113, "error": 3, "type": "retro-[2+2] cycloaddition"}, {"product": "CC12CCN1C(=O)ONC2=S", "barrier": 281, "reaction_energy": -83, "error": 3}, {"product": "O=CCC1(C(=S)NO)CC=N1", "barrier": 297, "reaction_energy": 22, "error": 3}]}

---

{"reactant": "CC[C@H](C)[Si@@H](C)C(C)(C)O", "reactions_kj_mol": [{"product": "CC[C@H](C)C(C)(C)[Si@@H](C)O", "barrier": 231, "reaction_energy": -143, "error": 3}, {"product": "C=C(C)[Si@H](C)[C@@H](C)CC.O", "barrier": 274, "reaction_energy": 44, "error": 3, "type": "loss of water"}, {"product": "CCC(C)[Si](C)=C(C)C.O", "barrier": 307, "reaction_energy": 128, "error": 3, "type": "loss of water"}]}